Easiest reactions found, calculated (electronic energies, gas phase; products apart; closed-shell steps only)

Start: CC1=C(Br)C(C)PO1
* CC1=[O+][P-][C@@H](C)[C@@H]1Br, Ea = 45 ± 1 kcal/mol, ΔE = 25 ± 2 kcal/mol  (hydrogen shift)
* CC(=O)/C(Br)=C(/C)P, Ea = 58 ± 1 kcal/mol, ΔE = 16 ± 1 kcal/mol
* C[C@@H]1OP2[C@@H](C)[C@@]12Br, Ea = 63 ± 2 kcal/mol, ΔE = 15 ± 1 kcal/mol
* C[C@@H]1OP2[C@H](C)[C@@]12Br, Ea = 65 ± 2 kcal/mol, ΔE = 15 ± 1 kcal/mol
* C=C=C(Br)C(C)PO, Ea = 86 ± 1 kcal/mol, ΔE = 28 ± 1 kcal/mol

---

Start: C[C@@H](N)[C@@H](C)OP
* C[C@@H](O)[C@@H](C)NP, Ea = 44 ± 1 kcal/mol, ΔE = 2 ± 1 kcal/mol
* C=CC(C)OP.N, Ea = 80 ± 1 kcal/mol, ΔE = 18 ± 1 kcal/mol  (loss of ammonia)

---

Start: N=C1CNC1(N)CO
* N.N=C1CN=C1CO, Ea = 59 ± 1 kcal/mol, ΔE = 16 ± 1 kcal/mol  (loss of ammonia)
* N[C@@]12CO[C@]1(N)CN2, Ea = 69 ± 1 kcal/mol, ΔE = 10 ± 1 kcal/mol
* N=C/C(N)=C(/N)CO, Ea = 78 ± 2 kcal/mol, ΔE = -16 ± 1 kcal/mol
* C=N.N=C=C(N)CO, Ea = 85 ± 1 kcal/mol, ΔE = 33 ± 1 kcal/mol  (retro-[2+2] cycloaddition)

---

Start: NC[C@@H]1CCNO[C@H]1C=S
* NCC1CC[NH+]([O-])C1C=S, Ea = 37 ± 2 kcal/mol, ΔE = 12 ± 1 kcal/mol  ([1,2] shift of a group)
* NC[C@@H]1CCN2O[C@H]1[C@H]2S, Ea = 39 ± 1 kcal/mol, ΔE = 7 ± 1 kcal/mol
* NCC1CCNO/C1=C/S, Ea = 64 ± 1 kcal/mol, ΔE = -1 ± 1 kcal/mol  ([1,3] hydrogen shift)
* NCC(C=C=S)CCNO, Ea = 75 ± 1 kcal/mol, ΔE = 10 ± 1 kcal/mol
* NC[C@@H]1C[C@@H](N)O[C@H]1C=S, Ea = 77 ± 1 kcal/mol, ΔE = -38 ± 1 kcal/mol